[1,5] shift of a group, calculated (gas phase, no zero-point energy; closed-shell steps only; ±0.03 eV)

(reaction energy; eV)
- C[C@@H]1N[C@@]12C=NC(Br)=C2Cl → C[C@@H]1N[C@@H]2N=C(Br)C(Cl)=C12: 0.44
- CC[C@@]1(C)C=NC(=S)[C@H]1F → CC/C(C)=C/N=C1/SC1F: 1.13
- C=NC#C/C(S)=N/N → NN=C=C=C=NCS: 0.46
- O=[N+]([O-])C1C=C[NH+]=C1B(O)O → O=[N+]([O-])C1(B(O)O)C=CC=[NH+]1: -0.10
- CCC1=C(S)C(=S)CCS1 → CCC(=S)/C(S)=C1\CCS1: 0.88
- C=NC(C)=C=C(C)C → CC#C/C(C)=N\CC: -0.24